Addition, calculated (gas phase, no zero-point energy; relative to separate molecules; ±0.8 kcal/mol)

(barrier; kcal/mol)
C=CO.COC(=O)OCC#N → COC(=O)OCC(=N)CC=O: 20.9
COC(=O)OCC(=O)O.N → COC(=O)OCC(N)(O)O: 36.9
C=P.COC(=O)OCNC(C)=O → COC(=O)OC/N=C(/C)OPC: 41.4
C=CC(F)(S)Cl.NC=C=CS → C[C@H]([C@@H](S)C#CN)[C@](F)(S)Cl: 41.6
N/C(O)=C\CS.O=c1o[nH]nc1Cl → N[C@](O)(/C=C/S)[C@]1(O)ONN=C1Cl: 45.2
C=CCCOC(=O)OC.F → COC(=O)OCCCCF: 52.0